Loss of carbon monoxide, calculated (gas phase, no zero-point energy; products apart; closed-shell steps only; machine-learned potential, ±0.5 kcal/mol)

(barrier, reaction energy; kcal/mol)
- C[SiH2]C(=O)C1CO1 → C[SiH2]C1CO1.[C-]#[O+]: 53.8, 1.2
- CC(CCS)C(=O)F → CC(F)CCS.[C-]#[O+]: 95.5, 17.5
- C=C(O)C(C)C(=O)Cl → C=C(O)C(C)Cl.[C-]#[O+]: 74.5, 9.9
- NOCC(=O)C=O → NOC[C]O.[C-]#[O+]: 62.6, 51.1
- O=C(Br)P1CN1 → BrP1CN1.[C-]#[O+]: 27.9, -9.7